Computed activation energies (electronic energies, gas phase; relative to separate molecules; closed-shell steps only; machine-learned potential, ±0.7 kcal/mol)

Reactions of CC(C#N)NS.N#CC12[CH-][S+]1N2
1. C[C@@H](/C=N/[C@@H]1SN=C1C#N)NS; barrier 49.2 kcal/mol
2. CC(C#N)N(S)C(=N)C12[CH-][S+]1N2; barrier 53.2 kcal/mol  (addition)

* * *

Reactions of CCC1(CO)C=CNC1
1. C=O.CCC1=CCNC1; barrier 54.1 kcal/mol  (loss of formaldehyde)
2. C=C.OCC1=CCNC1; barrier 68.5 kcal/mol  (loss of ethylene)
3. CC.OCC1=CC=NC1; barrier 79.5 kcal/mol  (loss of ethane)
4. C=O.CCC1C=CNC1; barrier 91.6 kcal/mol  (loss of formaldehyde)

* * *

Reactions of C[C@@H]([C@@H](C)CP)[C@@H](N)CF
1. C=C(N)[C@@H](C)[C@@H](C)CP.F; barrier 64.6 kcal/mol  (loss of hydrogen fluoride)
2. CC(C)[C@H](C)[C@H](CF)NP; barrier 69.8 kcal/mol
3. C/C(=C/CF)C(C)CP.N; barrier 72.0 kcal/mol  (loss of ammonia)
4. C[C@H]([C@@H]([NH3+])[CH-]F)[C@@H](C)CP; barrier 74.0 kcal/mol  ([1,3] hydrogen shift)
5. CF.C[C@H](C=N)[C@@H](C)CP; barrier 86.0 kcal/mol  (loss of fluoromethane)